Computed barriers and reaction energies (electronic energies, gas phase; products apart)

C[SiH](O)C(=[CH2:1])[CH2:2][CH2:3][NH2:4]>>C[SiH](O)C([CH3:1])=[CH2:2].[CH2:3]=[NH:4]
broken C2-C3, N4-H5; formed C1-H5
activation energy 210 ± 2 kJ/mol, ΔE 90 ± 2 kJ/mol

C=C([SiH](C)O)[CH2:1][CH2:2][NH2:3]>>C=C([SiH](C)O)[CH:1]=[CH2:2].[NH3:3]
broken C1-H4, C2-N3; formed N3-H4
activation energy 268 ± 2 kJ/mol, ΔE 47 ± 2 kJ/mol

C=[C:1](CC[NH2:2])[SiH:3](C)[OH:4]>>C=[CH:1]CC[NH2+:2][SiH:3](C)[O-:4]
broken C1-Si3, O4-H5; formed C1-H5, N2-Si3
activation energy 272 ± 2 kJ/mol, ΔE 39 ± 2 kJ/mol

C=C(CCN)[SiH:1]([CH3:2])[OH:3]>>C=C(CCN)[SiH:1]=[O:3].[CH4:2]
broken Si1-C2, O3-H4; formed C2-H4
activation energy 279 ± 2 kJ/mol, ΔE 169 ± 2 kJ/mol

---

CC(F)/C(C#[CH:1])=C/[CH2:2]C>>CC(F)C(=C=[CH2:1])/C=[CH:2]/C
broken C2-H3; formed C1-H3
activation energy 201 ± 3 kJ/mol, ΔE 0 ± 3 kJ/mol

C#C/C(=C\CC)[CH:1]([CH3:2])[F:3]>>C#C/C(=C\CC)[CH:1]=[CH2:2].[FH:3]
broken C1-F3, C2-H4; formed F3-H4
activation energy 265 ± 3 kJ/mol, ΔE 52 ± 3 kJ/mol

CC(F)/C(C#[CH:1])=[CH:2]/C[CH3:3]>>CC(F)C(=C=[CH2:1])[CH:2]1C[CH2:3]1
broken C3-H4; formed C1-H4, C2-C3
activation energy 279 ± 9 kJ/mol, ΔE 35 ± 3 kJ/mol

CC(F)/C(C#[CH:1])=C/[CH2:2][CH3:3]>>CC(F)C(=C=[CH:1][CH3:3])C=[CH2:2]
broken C2-C3; formed C1-C3
activation energy 340 ± 3 kJ/mol, ΔE -3 ± 3 kJ/mol

---

C=C(N)PO[CH:1](/C=C\[OH:2])[S:3]C>>C=C(N)PO/[CH:1]=C/C=[O:2].C[SH:3]
broken C1-S3, O2-H4; formed S3-H4
activation energy 132 ± 3 kJ/mol, ΔE 69 ± 3 kJ/mol

CSC(OPC(=[CH2:1])[NH2:2])/[CH:3]=[CH:4]\O>>CS[C@@H]1OPC(=[NH:2])[CH2:1][C@@H:4](O)[CH2:3]1
broken N2-H5; formed C1-C4, C3-H5
activation energy 263 ± 3 kJ/mol, ΔE -60 ± 3 kJ/mol

C=C([NH2:1])[PH:2]OC(/C=C\O)SC>>C=C([NH3+:1])[P-:2]OC(/C=C\O)SC
broken P2-H3; formed N1-H3
activation energy 268 ± 3 kJ/mol, ΔE 187 ± 3 kJ/mol

C=C(POC(SC)/[CH:2]=[CH:3]\O)[NH2:1]>>C=C1PO[C@@H](SC)[CH2:2][C@H:3](O)[NH:1]1
broken N1-H4; formed N1-C3, C2-H4
activation energy 314 ± 3 kJ/mol, ΔE -32 ± 3 kJ/mol

C=C(N)[PH:1]OC(SC)/[CH:2]=[CH:3]\O>>C=C(N)[P:1]1O[C@@H](SC)[CH2:2][C@@H:3]1O
broken P1-H4; formed P1-C3, C2-H4
activation energy 338 ± 3 kJ/mol, ΔE -72 ± 3 kJ/mol